Calculated reactions, lowest barriers found (gas phase, electronic energies; relative to separate molecules; products apart, ions in contact; closed-shell steps only)

N/C=C/C=O.c1cc[nH]c1
→ N=C[C@@H](C=O)[C@@H]1CC=CN1: ΔE = 6.3 ± 0.7 kcal/mol   activation energy 42.4 ± 0.8 kcal/mol  (addition)

CN.OO
→ C[NH2+][O-].O: ΔE = -11.9 ± 0.3 kcal/mol   activation energy 36.0 ± 0.3 kcal/mol
→ COO.N: ΔE = -3.4 ± 0.3 kcal/mol   activation energy 71.1 ± 0.4 kcal/mol

C=P.O=C/C=C/Oc1ccccc1
→ C1=CC(Oc2ccccc2)CPO1: ΔE = -42.8 ± 0.9 kcal/mol   activation energy 11.2 ± 0.9 kcal/mol  ([4+2] cycloaddition)
→ O=C/C=C/O[C@]12C=C[C@H](C=C1)PC2: ΔE = -6.7 ± 0.9 kcal/mol   activation energy 20.1 ± 0.9 kcal/mol  ([4+2] cycloaddition)
→ C=PO/C=C\COc1ccccc1: ΔE = -23.9 ± 0.9 kcal/mol   activation energy 29.3 ± 1.0 kcal/mol  (addition)
→ CPC(C=C=O)Oc1ccccc1: ΔE = -22.5 ± 0.9 kcal/mol   activation energy 34.9 ± 0.9 kcal/mol  (addition)
→ C=PC(C=O)COc1ccccc1: ΔE = -22.3 ± 0.9 kcal/mol   activation energy 37.4 ± 0.9 kcal/mol  (addition)

C[C@@H]1[C@H](F)SCON1C
→ C/N=C(\C)C(F)SCO: ΔE = -25.4 ± 0.7 kcal/mol   activation energy 64.3 ± 0.7 kcal/mol

C/C=C\C(=N)S.CN1CN1CO
→ CCC(OCN1CN1C)C(=N)S: ΔE = -15.0 ± 0.8 kcal/mol   activation energy 47.2 ± 0.8 kcal/mol  (addition)

CCC1C[S+]1COC
→ CCCC/[S+]=C\OC: ΔE = -9.3 ± 0.6 kcal/mol   activation energy 32.2 ± 0.6 kcal/mol
→ C=O.C=[S+]CCCC: ΔE = 14.4 ± 0.6 kcal/mol   activation energy 37.5 ± 0.6 kcal/mol  (loss of formaldehyde)
→ C=O.CCC1C[S+]1C: ΔE = -0.5 ± 0.6 kcal/mol   activation energy 68.9 ± 0.6 kcal/mol  (loss of formaldehyde)